Isomers by computed energy, kJ/mol (gas phase, electronic energies; best shapes found; ±2 kJ/mol)

COC1N=C(C)OC1=O  0
C=C=NC(OC)C(=O)O  121
CC#[N+]/C(OC)=C(\[O-])O  185
C=C=NC(OC)=C(O)O  199
C#CN1C(OC)C1(O)O  314

---

C/C(CN(C)C)=N/O  0
C/C(CN(C)C)=[NH+]/[O-]  43
C=C(CN(C)C)NO  49
CC(CN(C)C)N=O  73

---

C=C1[C@H](C)CN[C@@H]1C  0
C=NC(C)/C(C)=C/C  49
C=[NH+][C-](C)/C(C)=C/C  146

---

CC(S)N(C=O)CO  0
C[C@@H](S)N1CO[C@@H]1O  108
CC([S-])[NH+](C=O)CO  154